Computed reactions, easiest found (gas phase, no zero-point energy; products apart; closed-shell steps only)

{
  "reactant": "C=C(CF)C1(C)CC1",
  "reactions_kcal_mol": [
    {
      "product": "C=C/C(C)=C(\\C)CF",
      "reaction_energy": -8.3,
      "barrier": 64.7,
      "error": 2.1
    },
    {
      "product": "CC1([C@H]2C[C@H]2F)CC1",
      "reaction_energy": 8.8,
      "barrier": 81.5,
      "error": 0.6
    },
    {
      "product": "CC1(CF)CC12CC2",
      "reaction_energy": 11.2,
      "barrier": 84.3,
      "error": 2.1
    },
    {
      "product": "C#CC1(C)CC1.CF",
      "reaction_energy": 37.2,
      "barrier": 103.4,
      "error": 0.6,
      "type": "loss of fluoromethane"
    }
  ]
}

* * *

{
  "reactant": "Fc1cc[nH]c1",
  "reactions_kcal_mol": [
    {
      "product": "FC1=CCN=C1",
      "reaction_energy": 12.4,
      "barrier": 46.9,
      "error": 0.4,
      "type": "[1,5] hydrogen shift"
    },
    {
      "product": "FC1=CC=NC1",
      "reaction_energy": 12.1,
      "barrier": 48.4,
      "error": 0.4,
      "type": "[1,5] hydrogen shift"
    }
  ]
}

* * *

{
  "reactant": "C=CC(N)(Cl)CCCC",
  "reactions_kcal_mol": [
    {
      "product": "C=CC(=N)CCCC.Cl",
      "reaction_energy": 13.3,
      "barrier": 18.1,
      "error": 0.6,
      "type": "loss of hydrogen chloride"
    },
    {
      "product": "C/C=C(/N)Cl.C=CCC",
      "reaction_energy": 24.6,
      "barrier": 63.4,
      "error": 0.6
    },
    {
      "product": "C=C=C(N)CCCC.Cl",
      "reaction_energy": 31.4,
      "barrier": 72.7,
      "error": 0.6,
      "type": "loss of hydrogen chloride"
    },
    {
      "product": "CCCC[C@]1(Cl)N[C@H]1C",
      "reaction_energy": 11.3,
      "barrier": 75.2,
      "error": 0.6
    },
    {
      "product": "CC[C@H]1CC[C@](N)(Cl)C1",
      "reaction_energy": -19.1,
      "barrier": 104.0,
      "error": 0.7
    },
    {
      "product": "C=C.CCCCC(=N)Cl",
      "reaction_energy": 21.7,
      "barrier": 105.3,
      "error": 0.6,
      "type": "loss of ethylene"
    }
  ]
}